Calculated reactions, lowest barriers found (electronic energies, gas phase; relative to the pair in contact; products in contact; closed-shell steps only; machine-learned potential)

From C=C/C=C/C=O.C=[N+]([O-])[O-]
→ O=[N+]([O-])CC/C=C/C=C\[O-]: Ea = 12 ± 3 kJ/mol; ΔE = -97 ± 3 kJ/mol  (addition)
→ C=[N+]([O-])OC/C=C/C=C\[O-]: Ea = 23 ± 3 kJ/mol; ΔE = 8 ± 3 kJ/mol  (addition)
→ C=CO[N+](=C)[O-].[CH-]=CC=O: Ea = 324 ± 3 kJ/mol; ΔE = 254 ± 3 kJ/mol  (substitution at carbon)

---

From ClCC1=[C-]C1.O
→ C=C1CC1O.[Cl-]: Ea = 85 ± 2 kJ/mol; ΔE = -219 ± 2 kJ/mol

---

From C#N.O=C(COC(F)(F)F)OP(=O)([O-])O
→ O=C(/N=C/COC(F)(F)F)OP(=O)([O-])O: Ea = 455 ± 5 kJ/mol; ΔE = 24 ± 4 kJ/mol

---

From C=C[O-].O=[N+]([O-])CN=C=S
→ C=CO.[O-]N([O-])/C=N\C#[S+]: Ea = 3 ± 3 kJ/mol; ΔE = -34 ± 3 kJ/mol  (hydrogen transfer between molecules)

---

From C=C[O-].Cc1ccc(CN=C=S)cc1
→ C=CO/C([S-])=N\Cc1ccc(C)cc1: Ea = 44 ± 4 kJ/mol; ΔE = -35 ± 4 kJ/mol  (addition)

---

From C=C[O-].CN(C)CN=C=S
→ C=COCN(C)C.N#C[S-]: Ea = 34 ± 3 kJ/mol; ΔE = -98 ± 3 kJ/mol  (substitution at carbon)
→ C=CO/C([S-])=N\CN(C)C: Ea = 40 ± 3 kJ/mol; ΔE = -42 ± 3 kJ/mol  (addition)
→ C=C[O-].C=NC.CN=C=S: Ea = 246 ± 3 kJ/mol; ΔE = 38 ± 3 kJ/mol
→ C=COC.C=NC.N#C[S-]: Ea = 338 ± 3 kJ/mol; ΔE = -37 ± 3 kJ/mol

---

From C=C[O-].COC(=O)CN=C=S
→ C=CO.CO/C([O-])=C/N=C=S: Ea = 9 ± 3 kJ/mol; ΔE = -22 ± 3 kJ/mol  (hydrogen transfer between molecules)
→ C=CO.CO/C([O-])=C\N=C=S: Ea = 15 ± 3 kJ/mol; ΔE = -22 ± 3 kJ/mol  (hydrogen transfer between molecules)

---

From C=C[O-].S=C=NCC1CCC1
→ C=CO/C([S-])=N\CC1CCC1: Ea = 35 ± 3 kJ/mol; ΔE = -38 ± 3 kJ/mol  (addition)
→ C=COC(CC[CH2-])CN=C=S: Ea = 249 ± 3 kJ/mol; ΔE = 176 ± 3 kJ/mol
→ C=CCCCOC=C.N#C[S-]: Ea = 306 ± 3 kJ/mol; ΔE = -77 ± 3 kJ/mol